Lowest calculated barriers found (gas phase, electronic energies; ±0.5 kcal/mol)

product, barrier, reaction energy (kcal/mol)

From O=C1CC2=C1CN2
C=C1NCC1=C=O	14.8	-31.7  (ring opening)
C=C1C(=N)CC1=O	24.1	-47.9  (ring opening)
OC1=C2[CH-][NH+]=C2C1	55.9	+45.8  ([1,4] hydrogen shift)